Lowest calculated barriers found (gas phase, no zero-point energy; products apart; closed-shell steps only)

O/C(Br)=C/C#CCF
1. Br.O=C=CC#CCF; activation energy 49.1 ± 0.6 kcal/mol, energy change +12.8 ± 0.6 kcal/mol
2. O=C(Br)CC#CCF; activation energy 56.9 ± 0.6 kcal/mol, energy change -13.2 ± 0.6 kcal/mol
3. C=C=C(F)/C=C(/O)Br; activation energy 70.0 ± 0.6 kcal/mol, energy change +3.2 ± 0.6 kcal/mol
4. O=C(Br)C=C=CCF; activation energy 74.7 ± 0.6 kcal/mol, energy change -17.8 ± 0.6 kcal/mol
5. C=C=C=C=C(O)Br.F; activation energy 81.2 ± 0.6 kcal/mol, energy change +31.4 ± 0.6 kcal/mol
6. OC(Br)C=C=C=CF; activation energy 83.3 ± 0.6 kcal/mol, energy change +10.6 ± 0.6 kcal/mol

CC(C)C(CS)C(C)C
1. C=S.CC(C)CC(C)C; activation energy 75.8 ± 0.6 kcal/mol, energy change +23.2 ± 0.6 kcal/mol
2. C=CC.CC(C)CCS; activation energy 111.5 ± 0.6 kcal/mol, energy change +21.1 ± 0.6 kcal/mol

CCC1NN=C=C1Br
1. CCC(=N)C(Br)C#N; activation energy 17.8 ± 0.6 kcal/mol, energy change -79.1 ± 0.6 kcal/mol
2. CC[C@@H]1N[C@]1(Br)C#N; activation energy 19.7 ± 2.1 kcal/mol, energy change -63.4 ± 0.6 kcal/mol
3. Brc1cn[nH]c1.C=C; activation energy 40.7 ± 0.6 kcal/mol, energy change -56.5 ± 0.6 kcal/mol